[3,3] sigmatropic shift: 6 computed examples (gas phase, electronic energies; machine-learned potential)

reaction energy, barrier in kcal/mol
CC(=S)C1(Cl)O/C1=C(\N)F | CC1=C(Cl)C(=O)C(N)(F)S1 | -62.4 ± 0.7 | 16.8 ± 2.1
C=N[C@@]1(CC)OC=C[C@@H]1C#N | CCC1=NC[C@H](C=O)[C@@H]1C#N | -15.4 ± 0.8 | 41.2 ± 0.8
CC1(O/N=C(\F)Cl)C=C1 | CC1=C[C@@H]1[C@@](F)(Cl)N=O | 2.0 ± 0.6 | 36.6 ± 0.6
C=C(P)C(C)(S)NC#N | C/C(S)=C(\P)CN=C=N | 1.7 ± 0.6 | 36.9 ± 0.7
C=C(Cl)OCC(C)=O | C=C(C)OCC(=O)Cl | -7.8 ± 0.6 | 43.4 ± 0.6
C=C[C@@H](C)[C@@](C)(Cl)/N=C/C | C/C=C\CC(C)/N=C(/C)Cl | -2.6 ± 0.7 | 46.1 ± 0.7